Lowest calculated barriers found (electronic energies, gas phase; relative to separate molecules; products apart, ions in contact; closed-shell steps only; machine-learned potential)

# CC1NCOCN1
1. C=N.C=O.CC=N; reaction energy 46.2 ± 0.5 kcal/mol, barrier 59.6 ± 0.5 kcal/mol
2. C/C=N/COCN; reaction energy 9.7 ± 0.5 kcal/mol, barrier 59.9 ± 0.5 kcal/mol
3. C=NC(C)NCO; reaction energy 8.3 ± 0.5 kcal/mol, barrier 60.2 ± 0.5 kcal/mol
4. C=CNCOCN; reaction energy 13.4 ± 0.5 kcal/mol, barrier 73.8 ± 0.5 kcal/mol
5. C.C1=NCOCN1; reaction energy 11.0 ± 0.5 kcal/mol, barrier 88.9 ± 0.6 kcal/mol
# C=CN(OC)C(=S)NF
1. C/C=N/C(=S)NF.C=O; reaction energy -23.9 ± 0.6 kcal/mol, barrier 32.5 ± 0.6 kcal/mol
2. C/C=N\C(=S)NF.C=O; reaction energy -22.6 ± 0.6 kcal/mol, barrier 36.2 ± 0.6 kcal/mol
3. C=CN(OC)/C(S)=N\F; reaction energy 3.8 ± 0.6 kcal/mol, barrier 36.6 ± 0.6 kcal/mol
4. C/C=[N+](OC)\C([S-])=N\F; reaction energy 9.6 ± 0.6 kcal/mol, barrier 37.7 ± 0.6 kcal/mol
5. C=C/N=C(/S)NF.C=O; reaction energy -10.6 ± 0.6 kcal/mol, barrier 41.4 ± 0.6 kcal/mol
6. C=C/N=C(\S)NF.C=O; reaction energy -13.1 ± 0.6 kcal/mol, barrier 43.6 ± 0.6 kcal/mol
# CC(=S)C#CC=C=C=CN
1. CC(=S)C#CC=C=CC=N; reaction energy -6.4 ± 0.7 kcal/mol, barrier 52.5 ± 0.7 kcal/mol
2. CC(=S)/C=C1C=C\1C#CN; reaction energy 10.1 ± 0.7 kcal/mol, barrier 52.8 ± 0.8 kcal/mol
3. CC(=S)C#CCC#CC=N; reaction energy 0.1 ± 0.7 kcal/mol, barrier 53.6 ± 0.7 kcal/mol
# CN(S)/N=C\C#CNO
1. C/N=N/C=C=C(S)NO; reaction energy -16.7 ± 0.6 kcal/mol, barrier 27.9 ± 0.6 kcal/mol
2. CN([S-])NC=C=C=[NH+]O; reaction energy 15.2 ± 0.6 kcal/mol, barrier 34.6 ± 0.6 kcal/mol
3. CN(S)/N=C\C(O)=C=N; reaction energy -48.0 ± 0.6 kcal/mol, barrier 49.3 ± 2.2 kcal/mol
4. CC(=C=C/N=N/S)NO; reaction energy -16.6 ± 0.6 kcal/mol, barrier 64.3 ± 2.1 kcal/mol
# CC[C@@H](O)N1C[C@H]1OP
1. CCC=O.POC1CN1; reaction energy 13.5 ± 0.6 kcal/mol, barrier 47.7 ± 0.6 kcal/mol
2. CCC(O)N1C=C1.OP; reaction energy 57.6 ± 0.6 kcal/mol, barrier 86.8 ± 0.6 kcal/mol
3. CC.O=CN1CC1OP; reaction energy 8.7 ± 0.6 kcal/mol, barrier 91.9 ± 0.6 kcal/mol
# C/C(N)=C\CO.O=C1N=C=NN1
1. CC(=[NH2+])CCO.[O-]C1=NN=C=N1; reaction energy -11.0 ± 2.2 kcal/mol, barrier 8.4 ± 2.2 kcal/mol
# BrC1=NOCC1.CC#CC#CO
1. CC#CC#COC1(Br)CCON1; reaction energy -4.7 ± 0.8 kcal/mol, barrier 24.6 ± 0.8 kcal/mol
2. CC1=C=C=C(O)[N+]2=C1CCO2.[Br-]; reaction energy -15.5 ± 0.8 kcal/mol, barrier 25.0 ± 0.8 kcal/mol
3. BrC1=NOCC1.CC#CC=C=O; reaction energy -27.4 ± 0.8 kcal/mol, barrier 26.1 ± 0.9 kcal/mol
4. CC#CC1=C(O)C2(Br)CCON12; reaction energy -30.8 ± 0.8 kcal/mol, barrier 28.0 ± 2.2 kcal/mol
# C/N=C/C(F)=C(\C)C(N)OC
1. C=C(/C(F)=C\NC)C(N)OC; reaction energy 3.2 ± 0.8 kcal/mol, barrier 36.1 ± 0.8 kcal/mol
2. C/N=C/C(F)/C(C)=C\N.C=O; reaction energy 11.0 ± 0.8 kcal/mol, barrier 49.9 ± 0.8 kcal/mol
3. CO[C@@H](N)[C@]1(C)C(F)=CN1C; reaction energy 20.6 ± 0.8 kcal/mol, barrier 51.2 ± 0.8 kcal/mol
4. C/N=C/C(F)=C(\C)C=N.CO; reaction energy 14.9 ± 0.8 kcal/mol, barrier 54.3 ± 0.8 kcal/mol
5. C/N=[C-]/C(F)=C(\C)C([NH3+])OC; reaction energy 71.7 ± 0.8 kcal/mol, barrier 84.3 ± 0.8 kcal/mol